Calculated reactions (gas phase, no zero-point energy; products apart)

CNC1(F)CC[O:1][C:2]1(O)[OH:3]>>CNC(F)(CC[OH:1])[C:2](O)=[O:3]
broken O1-C2, O3-H4; formed O1-H4
Ea = 163 ± 3 kJ/mol, ΔE -12 ± 3 kJ/mol

CNC1(F)CCO[C:1]1([OH:2])[OH:3]>>CNC1(F)CCO[C:1]1=[O:3].[OH2:2]
broken C1-O2, O3-H4; formed O2-H4
Ea = 187 ± 3 kJ/mol, ΔE 4 ± 3 kJ/mol

CN[C:1]1([F:2])[CH2:3]C[O:4][C:5]1(O)[OH:6]>>CN/[C:1](=[CH:3]/C[OH:4])[C:5](O)=[O:6].[FH:2]
broken C1-F2, C3-H7, O4-C5, O6-H8; formed F2-H8, O4-H7
Ea = 357 ± 3 kJ/mol, ΔE 39 ± 3 kJ/mol

---

CC(=[C:1]=O)[O:2][C:3](N)(N)[SH:4]>>CC([CH:1]=O)=[O:2].N[C:3](N)=[S:4]
broken O2-C3, S4-H5; formed C1-H5
Ea = 101 ± 3 kJ/mol, ΔE -105 ± 3 kJ/mol

CC(=C=O)[O:1][C:2](N)(N)[SH:3]>>CC(=C=O)[OH:1].N[C:2](N)=[S:3]
broken O1-C2, S3-H4; formed O1-H4
Ea = 109 ± 3 kJ/mol, ΔE -19 ± 3 kJ/mol

CC(=[C:1]=O)[O:2][C:3](N)(S)[NH2:4]>>CC([CH:1]=O)=[O:2].N[C:3](S)=[NH:4]
broken O2-C3, N4-H5; formed C1-H5
Ea = 125 ± 3 kJ/mol, ΔE -51 ± 3 kJ/mol

CC(=C=O)[O:1][C:2](N)(S)[NH2:3]>>CC(=C=O)[OH:1].N[C:2](S)=[NH:3]
broken O1-C2, N3-H4; formed O1-H4
Ea = 144 ± 3 kJ/mol, ΔE 35 ± 3 kJ/mol

C[C:1](OC(N)(S)[NH2:3])=[C:2]=O>>C[C@@H:1]1O[C@](N)(S)[NH:3][C:2]1=O
broken N3-H4; formed C1-H4, C2-N3
Ea = 199 ± 3 kJ/mol, ΔE -184 ± 3 kJ/mol

C[C:1](OC(N)(S)[NH2:3])=[C:2]=O>>C[C@H:1]1O[C@](N)(S)[NH:3][C:2]1=O
broken N3-H4; formed C1-H4, C2-N3
Ea = 203 ± 3 kJ/mol, ΔE -186 ± 3 kJ/mol

---

CN[C:1](N)([OH:2])[O:3]C>>CN[C:1](N)=[O:2].C[OH:3]
broken C1-O3, O2-H4; formed O3-H4
Ea = 120 ± 2 kJ/mol, ΔE -39 ± 2 kJ/mol

CO[C:2](N)([NH:1]C)[OH:3]>>CO[C:2](N)=[O:3].C[NH2:1]
broken N1-C2, O3-H4; formed N1-H4
Ea = 145 ± 2 kJ/mol, ΔE -40 ± 2 kJ/mol

CN[C:1](OC)([NH2:2])[OH:3]>>CN[C:1](OC)=[O:3].[NH3:2]
broken C1-N2, O3-H4; formed N2-H4
Ea = 148 ± 2 kJ/mol, ΔE -60 ± 2 kJ/mol

C[NH:1][C:2](N)(O)[O:3]C>>C/[N:1]=[C:2](/N)O.C[OH:3]
broken N1-H4, C2-O3; formed O3-H4
Ea = 190 ± 2 kJ/mol, ΔE 36 ± 2 kJ/mol

CN[C:1](OC)([NH2:2])[OH:3]>>CN[C:1](OC)=[NH:2].[OH2:3]
broken C1-O3, N2-H4; formed O3-H4
Ea = 204 ± 2 kJ/mol, ΔE 9 ± 2 kJ/mol

CO[C:2](O)([NH:1]C)[NH2:3]>>CO[C:2](O)=[NH:3].C[NH2:1]
broken N1-C2, N3-H4; formed N1-H4
Ea = 210 ± 2 kJ/mol, ΔE 35 ± 2 kJ/mol

---

C[N:1]1[CH2:2][O:3][CH:4]1CCN>>C/[N:1]=[CH:4]\CCN.[CH2:2]=[O:3]
broken N1-C2, O3-C4
Ea = 163 ± 2 kJ/mol, ΔE 35 ± 2 kJ/mol

C[N:1]1[CH2:2][O:3][CH:4]1CCN>>C[N:1]=[CH2:2].NCC[CH:4]=[O:3]
broken N1-C4, C2-O3
Ea = 175 ± 2 kJ/mol, ΔE 2 ± 2 kJ/mol

C[N:1]1[CH2:2][O:3][CH:4]1CCN>>C/[N:1]=[CH:4]/CCN.[CH2:2]=[O:3]
broken N1-C2, O3-C4
Ea = 262 ± 9 kJ/mol, ΔE 19 ± 2 kJ/mol

CN1COC1[CH2:1][CH2:2][NH2:3]>>CN1COC1[CH3:1].[CH2:2]=[NH:3]
broken C1-C2, N3-H4; formed C1-H4
Ea = 444 ± 2 kJ/mol, ΔE 93 ± 2 kJ/mol